Computed barriers and reaction energies (gas phase, no zero-point energy; reactants and products apart; ±0.2 kcal/mol)

CCC[CH:1]=[O:2].[OH2:3] → CCC[CH:1]([OH:2])[OH:3] (addition): broken O3-H4; formed C1-O3, O2-H4; barrier 36.9 kcal/mol   ΔE -10.4 kcal/mol

CCC[CH:1]=O.[OH2:2] → CCC[C:1](=O)[OH:2].[H:3][H:4] (exchange): broken C1-H3, O2-H4; formed C1-O2, H3-H4; barrier 66.7 kcal/mol   ΔE -2.6 kcal/mol